Calculated reactions, lowest barriers found (gas phase, electronic energies; relative to the pair in contact; products in contact; closed-shell steps only)

Reactant: C1=C(c2cc[nH+]cc2)CC1.N
Product: NC1C[NH+]=CC=C1C1=CCC1
Barrier: 62.4 ± 0.8 kcal/mol
Reaction energy: 18.0 ± 0.8 kcal/mol

Reactant: C=CCS(=O)(=[OH+])Cl.O
Product: C=CC=S(O)(=[OH+])Cl.O
Barrier: 75.5 ± 0.6 kcal/mol
Reaction energy: 42.0 ± 0.6 kcal/mol

Reactant: CO.[C-]#CC#CC
Product: C#C/[C-]=C(/C)OC
Barrier: 61.5 ± 0.3 kcal/mol
Reaction energy: 3.4 ± 0.3 kcal/mol

Reactant: CO.[C-]#CC#CC
Product: C#CC#CC.[CH2-]O
Barrier: 73.4 ± 0.3 kcal/mol
Reaction energy: 52.8 ± 0.3 kcal/mol

Reactant: O.S=[C-]/N=C/Br
Product: O/C([S-])=N\CBr
Barrier: 15.4 ± 0.4 kcal/mol
Reaction energy: -29.6 ± 0.4 kcal/mol